Computed reactions, easiest found (gas phase, no zero-point energy; products apart; machine-learned potential)

Reactant: BC#C[C@@](O)(Br)[C@@](F)(S)OC
Product: BC#CC(=O)C(F)(S)OC.Br
Reaction energy: +0.37 ± 0.03 eV
Barrier: 1.41 ± 0.03 eV

Reactant: BC#C[C@@](O)(Br)[C@@](F)(S)OC
Product: BC#CC(O)(Br)C(=S)OC.F
Reaction energy: -0.04 ± 0.03 eV
Barrier: 1.52 ± 0.03 eV

Reactant: BC#C[C@@](O)(Br)[C@@](F)(S)OC
Product: BC#CC(O)(Br)C(F)=S.CO
Reaction energy: +0.75 ± 0.03 eV
Barrier: 1.76 ± 0.03 eV

Reactant: BC#C[C@@](O)(Br)[C@@](F)(S)OC
Product: COC1(F)[S+]2[BH-]=CC2C1(O)Br
Reaction energy: -0.42 ± 0.03 eV
Barrier: 2.11 ± 0.09 eV

Reactant: BC#C[C@@](O)(Br)[C@@](F)(S)OC
Product: COC(F)=S.[BH2-]=C=CC(=[OH+])Br
Reaction energy: +0.97 ± 0.03 eV
Barrier: 2.56 ± 0.09 eV

Reactant: CON1C=CCC=C1C
Product: C=O.CC1=NC=CCC1
Reaction energy: -1.04 ± 0.03 eV
Barrier: 1.24 ± 0.03 eV

Reactant: CON1C=CCC=C1C
Product: C=O.CC1=CCCC=N1
Reaction energy: -0.96 ± 0.03 eV
Barrier: 1.26 ± 0.03 eV

Reactant: CON1C=CCC=C1C
Product: C#CC.C=C/C=N/OC
Reaction energy: +1.90 ± 0.03 eV
Barrier: 3.05 ± 0.03 eV

Reactant: CON1C=CCC=C1C
Product: C=C1[C@@H]2C[C@@H]2CN1OC
Reaction energy: +0.55 ± 0.03 eV
Barrier: 3.58 ± 0.03 eV

Reactant: CCC(C)C(=N)O/C(N)=C\N
Product: CCC(C)C#N.NCC(N)=O
Reaction energy: -0.76 ± 0.03 eV
Barrier: 1.32 ± 0.03 eV

Reactant: C/C(=N\CS)C(C)(O)F
Product: CC(=O)/C(C)=N/CS.F
Reaction energy: +0.45 ± 0.03 eV
Barrier: 2.10 ± 0.03 eV

Reactant: C/C(=N\CS)C(C)(O)F
Product: C=NC(=C)C(C)(O)F.S
Reaction energy: +1.12 ± 0.03 eV
Barrier: 2.20 ± 0.03 eV

Reactant: C/C(=N\CS)C(C)(O)F
Product: C/C(O)=C(C)/N=C/S.F
Reaction energy: +0.49 ± 0.03 eV
Barrier: 2.90 ± 0.03 eV